Easiest reactions found, calculated (gas phase, electronic energies; products apart; closed-shell steps only; from a machine-learned potential, ±0.8 kcal/mol)

**C/N=C(/CC(F)(F)F)c1ccc(C)cc1**

| product | barrier (kcal/mol) | reaction energy (kcal/mol) |
|---|---|---|
| CN/C(=C/C(F)(F)F)c1ccc(C)cc1 | 56.3 | 1.2 |

* * *

**C/N=C(\CNC(C)=O)N(C)C**

| product | barrier (kcal/mol) | reaction energy (kcal/mol) |
|---|---|---|
| C/N=C(\C/N=C(\C)O)N(C)C | 46.6 | 13.7 |
| C.C/N=C(\CN=C=O)N(C)C | 87.5 | 17.0 |

* * *

**C/N=C(/CCF)C(F)F**

| product | barrier (kcal/mol) | reaction energy (kcal/mol) |
|---|---|---|
| C=C/C(=N/C)C(F)F.F | 60.8 | 12.4 |
| CN/C(=C\CF)C(F)F | 64.6 | 2.2 |
| C=N/C(=C/F)CCF.F | 74.5 | 18.1 |
| C=NC(CCF)C(F)F | 80.8 | -2.2 |

* * *

**C/N=C(\CCCO)C(C)(C)C**

| product | barrier (kcal/mol) | reaction energy (kcal/mol) |
|---|---|---|
| CNC1(C(C)(C)C)CCCO1 | 46.3 | -9.6 |
| C=NC(=C)C(C)(C)C.CCO | 81.9 | 21.8 |
| C=O.CC/C(=N\C)C(C)(C)C | 92.1 | 18.6 |
| CCCO/C(=N\C)C(C)(C)C | 94.1 | -1.2 |